Computed reactant, transition state and product (gas phase, electronic energies; ±0.7 kcal/mol)

C=C(C)C#CC(C)CON → CC(C)=C=C=C(C)CON ([1,5] hydrogen shift)

Start (Å)
C 2.37 -3.17 0.17
C 1.15 -2.66 0.35
C 0.04 -3.43 1.02
C 0.83 -1.33 -0.08
C 0.52 -0.22 -0.43
C 0.14 1.14 -0.83
C 1.19 2.16 -0.38
C -1.23 1.46 -0.26
O -1.62 2.71 -0.80
N -2.89 3.06 -0.24
H 2.60 -4.18 0.50
H 3.15 -2.60 -0.32
H 0.38 -4.42 1.31
H -0.81 -3.54 0.34
H -0.31 -2.90 1.90
H 0.06 1.17 -1.92
H 0.90 3.16 -0.70
H 1.28 2.15 0.70
H 2.16 1.92 -0.81
H -1.96 0.69 -0.55
H -1.19 1.51 0.83
H -3.49 3.17 -1.05
H -2.75 3.99 0.13

Saddle point (Å), 70.7 kcal/mol above the start
C 1.28 -1.61 -0.58
C 0.69 -2.21 0.55
C -0.15 -3.45 0.46
C 0.60 -1.34 1.64
C 0.38 -0.12 1.49
C 0.27 0.81 0.45
C 1.48 1.64 0.09
C -1.05 1.51 0.28
O -1.10 1.99 -1.06
N -2.32 2.74 -1.21
H 1.20 -2.12 -1.53
H 2.21 -1.06 -0.45
H 0.37 -4.28 0.94
H -0.33 -3.72 -0.58
H -1.10 -3.31 0.98
H 0.53 -0.38 -0.47
H 1.43 1.94 -0.95
H 1.51 2.55 0.70
H 2.40 1.09 0.27
H -1.89 0.84 0.47
H -1.13 2.36 0.96
H -2.76 2.31 -2.02
H -2.00 3.65 -1.52

Product (Å), +6.6 kcal/mol from the start
C 2.35 -2.86 -0.65
C 1.01 -2.41 -0.15
C 0.06 -3.48 0.30
C 0.69 -1.12 -0.10
C 0.38 0.10 -0.05
C 0.06 1.39 0.03
C 1.00 2.48 -0.41
C -1.26 1.80 0.60
O -1.92 2.61 -0.37
N -3.13 3.09 0.23
H 2.23 -3.54 -1.49
H 2.88 -3.41 0.14
H 0.50 -4.06 1.11
H -0.15 -4.17 -0.52
H -0.88 -3.06 0.64
H 2.96 -2.02 -0.96
H 0.55 3.06 -1.21
H 1.19 3.16 0.42
H 1.94 2.07 -0.75
H -1.87 0.93 0.86
H -1.10 2.40 1.51
H -3.86 2.77 -0.40
H -3.08 4.10 0.09

Bond lengths, start to saddle to product (Å; atoms in order): C6–H16 1.09, 1.52, 4.58; C1–H16 5.34, 1.45, 1.09